Computed reactions, easiest found (gas phase, electronic energies; reactants and products apart; closed-shell steps only)

**C#CC1C=CO1.O/N=C1\CNN1**
  O=N[C@@]1(/C=C/[C@@H]2C=CO2)CNN1   barrier 34.6 ± 0.8 kcal/mol; ΔE -24.0 ± 0.8 kcal/mol  (addition)

* * *

**CC/C=C/CC.N=C=C(Br)N=O**
  CC[C@@H]1ON=C(Br)C(=N)[C@H]1CC   barrier 15.4 ± 0.9 kcal/mol; ΔE -59.2 ± 0.8 kcal/mol  ([4+2] cycloaddition)
  C/C=C\[C@@H](CC)[C@](Br)(C=N)N=O   barrier 29.7 ± 0.8 kcal/mol; ΔE -24.9 ± 0.8 kcal/mol  (addition)
  CC/C=C/CCC(=N)/C(Br)=N\O   barrier 41.1 ± 0.8 kcal/mol; ΔE -45.6 ± 0.8 kcal/mol  (addition)

* * *

**FC1=CC1(F)Cl**
  F[C]/C=C(/F)Cl   barrier 41.2 ± 0.5 kcal/mol; ΔE 19.2 ± 0.4 kcal/mol  (ring opening)
  FC1=C(F)C1Cl   barrier 44.1 ± 0.4 kcal/mol; ΔE 10.4 ± 0.4 kcal/mol  ([1,3] shift of a group)
  FC1(F)C=C1Cl   barrier 50.3 ± 0.4 kcal/mol; ΔE -9.4 ± 0.4 kcal/mol  ([1,3] shift of a group)
  FC1=C(Cl)C1F   barrier 52.6 ± 0.4 kcal/mol; ΔE 2.6 ± 0.4 kcal/mol  ([1,3] shift of a group)
  C#CC(F)(F)Cl   barrier 62.1 ± 0.5 kcal/mol; ΔE -18.9 ± 0.4 kcal/mol

* * *

**CNC#C[SiH2]CN**
  C=N.CNC=C=[SiH2]   barrier 52.7 ± 0.5 kcal/mol; ΔE 42.7 ± 0.5 kcal/mol
  CN=C=C[SiH2]CN   barrier 72.6 ± 0.5 kcal/mol; ΔE -10.3 ± 0.5 kcal/mol
  CNC1=C[SiH2]CN1   barrier 77.4 ± 2.1 kcal/mol; ΔE -32.3 ± 0.5 kcal/mol
  C=N.C[NH+]=C=C=[SiH-].[H][H]   barrier 84.0 ± 0.5 kcal/mol; ΔE 76.4 ± 0.5 kcal/mol

* * *

**CO[C@@H](ON)[C@@H](N)SC**
  COC(C=N)ON.CS   barrier 49.9 ± 0.6 kcal/mol; ΔE 21.0 ± 0.6 kcal/mol  (loss of methanethiol)

* * *

**CN=C=C(Cl)/C=C(/Cl)OO**
  C/N=C(O)/C(Cl)=C\C(=O)Cl   barrier 2.1 ± 0.7 kcal/mol; ΔE -95.8 ± 0.7 kcal/mol  ([1,5] shift of a group)

* * *

**C[C@@H](CCl)C[C@@](C)(O)S**
  CC(=S)CC(C)CCl.O   barrier 40.7 ± 0.6 kcal/mol; ΔE 9.3 ± 0.6 kcal/mol  (loss of water)
  CC(=O)CC(C)CCl.S   barrier 45.7 ± 0.6 kcal/mol; ΔE 6.1 ± 0.6 kcal/mol  (loss of hydrogen sulfide)
  C=C(O)CC(C)CCl.S   barrier 55.7 ± 0.6 kcal/mol; ΔE 17.6 ± 0.6 kcal/mol  (loss of hydrogen sulfide)
  C/C(O)=C\C(C)CCl.S   barrier 61.1 ± 0.6 kcal/mol; ΔE 17.6 ± 0.6 kcal/mol  (loss of hydrogen sulfide)
  CC(C)CCl.CC(O)=S   barrier 73.1 ± 0.6 kcal/mol; ΔE 5.6 ± 0.6 kcal/mol
  CC(=O)S.CC(C)CCl   barrier 87.6 ± 0.6 kcal/mol; ΔE 3.7 ± 0.6 kcal/mol

* * *

**C/C(C#N)=C\C(C)O**
  C=C(C#N)/C=C/C.O   barrier 63.1 ± 0.6 kcal/mol; ΔE 10.0 ± 0.6 kcal/mol  (loss of water)
  C=C/C=C(\C)C#N.O   barrier 69.2 ± 0.6 kcal/mol; ΔE 9.8 ± 0.6 kcal/mol  (loss of water)
  C[C@@H]1O[C@H]1[C@@H](C)C#N   barrier 71.6 ± 0.6 kcal/mol; ΔE 11.1 ± 0.6 kcal/mol
  C.C=C(C#N)/C=C/O   barrier 74.0 ± 2.1 kcal/mol; ΔE 16.9 ± 0.6 kcal/mol  (loss of methane)
  C=C(C)C#N.CC=O   barrier 88.3 ± 0.6 kcal/mol; ΔE 13.8 ± 0.6 kcal/mol  (loss of acetaldehyde)
  CC(=C=N)[C@@H]1C[C@H]1O   barrier 95.1 ± 0.6 kcal/mol; ΔE 35.7 ± 0.6 kcal/mol